Computed barriers and reaction energies (gas phase, electronic energies; reactants and products apart; closed-shell steps only; ±0.9 kcal/mol)

CCn1nco[pH:1]o1.ON[C:3](Cl)=[O:2]>>CCn1nco[p:1]([O:2][CH:3](Cl)NO)o1
broken P1–H4; formed P1–O2, H4–C3
activation energy 41.0 kcal/mol, energy change -20.9 kcal/mol

CCn1nco[pH:1]o1.O=[C:2](Cl)[NH:3]O>>CCn1nco[p:1]([NH:3]O)o1.O=[CH:2]Cl
broken P1–H4, C2–N3; formed P1–N3, H4–C2
activation energy 46.1 kcal/mol, energy change -4.6 kcal/mol